Isomers, calculated energies in kcal/mol (electronic energies, gas phase; best shapes found; from a machine-learned potential)

isomer,energy
C[Si@@]1(N=C=O)CC[C@@]1(S)Cl,0
C[Si@@]1(OC#N)CC[C@@]1(S)Cl,23 ± 1
C[Si]1(C(S)(Cl)OC#N)CC1,82 ± 1

isomer,energy
NC1(N)N=CC=CCC1F,0
N=C(N)C(F)CCC1=NC1,22 ± 1
N=C(N)C(F)C/C=C1/CN1,26 ± 1
NC1(N)C(F)CC=C2CN21,29 ± 1

isomer,energy
C#C/C(Cl)=C1\N=C(C)NC1C,0
C#C[C@@H](Cl)[C@@]12C[C@@H]1NC(C)=N2,17 ± 1
C#C\C(Cl)=C/N=C(C)\N=C\C,24 ± 1
C#C/C(Cl)=C1\[N-]C(C)[NH+]=C1C,36 ± 2
C#C[C@@]1(Cl)/C(=N/C(C)=N)[C@H]1C,45 ± 1

isomer,energy
C=NC(F)CC(=O)/N=C/C,0
[C-]#[N+][C@@H](C)N1COC[C@@H]1F,20 ± 1
C[C@@H]1N=C2C[C@H](F)N1CO2,42 ± 1